Computed reactant, transition state and product (gas phase, electronic energies; from a machine-learned potential, ±0.6 kcal/mol)

CN(C=S)C(C)(C)C → C/N=C\S.C=C(C)C

Start (Å)
C -1.93 -0.59 0.08
N -0.76 0.00 -0.56
C -0.93 0.52 -1.78
S -2.34 0.55 -2.64
C 0.51 0.04 0.19
C 1.62 0.70 -0.62
C 0.95 -1.39 0.52
C 0.30 0.85 1.47
H -2.70 0.16 0.21
H -2.34 -1.37 -0.56
H -1.65 -1.01 1.04
H -0.04 0.96 -2.21
H 1.39 1.74 -0.86
H 2.53 0.69 -0.01
H 1.83 0.16 -1.54
H 1.89 -1.36 1.06
H 1.09 -1.96 -0.40
H 0.22 -1.91 1.14
H -0.46 0.41 2.11
H 1.23 0.89 2.04
H 0.01 1.87 1.23

Saddle point (Å), 57.4 kcal/mol above the start
C -2.13 0.35 0.03
N -1.03 0.97 -0.71
C -0.70 0.42 -1.84
S -1.11 -1.15 -2.36
C 0.86 -0.15 0.45
C 1.91 0.59 -0.29
C 0.61 -1.50 0.12
C 0.39 0.43 1.74
H -2.30 0.92 0.94
H -3.03 0.38 -0.58
H -1.95 -0.70 0.28
H 0.03 0.97 -2.43
H 1.67 1.65 -0.36
H 2.86 0.49 0.26
H 2.06 0.19 -1.29
H 1.43 -2.01 -0.38
H -0.18 -1.50 -0.83
H 0.13 -2.10 0.89
H -0.46 -0.10 2.14
H 1.21 0.34 2.46
H 0.15 1.49 1.63

Product (Å), 27.1 kcal/mol from the start
C -2.20 0.55 -0.09
N -1.23 1.29 -0.87
C -0.80 0.78 -1.95
S -1.17 -0.76 -2.73
C 1.20 -0.45 0.74
C 2.17 0.28 -0.13
C 0.79 -1.69 0.46
C 0.72 0.30 1.95
H -2.54 1.18 0.74
H -3.08 0.28 -0.69
H -1.76 -0.36 0.32
H -0.08 1.35 -2.54
H 1.75 1.24 -0.45
H 3.09 0.50 0.42
H 2.43 -0.30 -1.02
H 1.13 -2.21 -0.42
H -1.88 -1.29 -1.73
H 0.09 -2.21 1.11
H 0.03 -0.30 2.54
H 1.56 0.59 2.57
H 0.21 1.22 1.64

Bond lengths, start to saddle to product (Å; atoms in order): N2–C5 1.48, 2.49, 3.40; C7–H17 1.09, 1.24, 3.47; S4–H17 4.80, 1.83, 1.34